Lowest calculated barriers found (electronic energies, gas phase; closed-shell steps only; ±0.8 kcal/mol)

From N#Cc1ccc(/C=C/CN)cc1
- N#Cc1ccc(CC2CN2)cc1: Ea = 72.7 kcal/mol, energy change 11.6 kcal/mol